Lowest calculated barriers found (gas phase, electronic energies; products apart; machine-learned potential, ±0.7 kcal/mol)

# CCN=C=NC(=N)CF

| product | barrier (kcal/mol) | reaction energy (kcal/mol) |
|---|---|---|
| CC1N=C1/N=C(\N)CF | 48.5 | +12.0 |
| C=C.N#CNC(=N)CF | 50.7 | +17.1 |
| CCN/C(CF)=N\C#N | 65.7 | -13.3 |
| C=C.N=C=NC(=N)CF | 66.4 | +22.1 |
| CCN=C=N/C(N)=C\F | 87.3 | +10.7 |


# C=NC(CF)(CBr)N=C=O

| product | barrier (kcal/mol) | reaction energy (kcal/mol) |
|---|---|---|
| C=NC(=O)/N=C(\CF)CBr | 45.9 | +10.6 |
| N#COC/N=C(/CF)CBr | 46.6 | +27.0 |
| C#N.O=C/N=C(\CF)CBr | 53.5 | +21.9 |
| C=N/C(=C\Br)CF.N#CO | 53.5 | +45.2 |
| C#N.O=C/N=C(/CF)CBr | 54.4 | +21.8 |
| N#COC/N=C(\CF)CBr | 54.5 | +27.1 |
| C=N/C(=C/Br)CF.N=C=O | 55.0 | +20.7 |
| C=N/C(=C/F)CBr.N#CO | 57.4 | +43.5 |
| C=N/C(=C/F)CBr.N=C=O | 58.0 | +18.8 |
| C=NC(Br)(CCF)N=C=O | 68.5 | +1.3 |